Calculated reactions (gas phase, no zero-point energy; products apart; ±0.7 kcal/mol)

reactant: CCC(C)(C)[N:1]=C=[N:2][NH:3][CH3:4]
product: CCC(C)(C)[NH:1]C#[N:2].[NH:3]=[CH2:4]
bonds: broken N2–N3, C4–H5; formed N1–H5
barrier: 39.1 kcal/mol
reaction energy: -13.2 kcal/mol

reactant: CN[N:4]=C=[N:3][C:2](C)(C)[CH2:1]C
product: CN[NH:4]C#[N:3].C[CH:1]=[C:2](C)C
bonds: broken C1–H5, C2–N3; formed N4–H5
barrier: 46.4 kcal/mol
reaction energy: 14.0 kcal/mol

reactant: CC[C:1](C)([CH3:2])[N:3]=C=[N:4]NC
product: CC[C:1](C)=[CH2:2].CN[NH:4]C#[N:3]
bonds: broken C1–N3, C2–H5; formed N4–H5
barrier: 46.5 kcal/mol
reaction energy: 15.0 kcal/mol

reactant: CCC(C)(C)[N:1]=C=N[NH:2]C
product: CCC(C)(C)[NH:1]C#[N+][N-:2]C
bonds: broken N2–H3; formed N1–H3
barrier: 53.0 kcal/mol
reaction energy: 20.7 kcal/mol

reactant: CNN=[C:4]=N[C:3](C)(C)[CH2:2][CH3:1]
product: CN/N=[CH:4]/N=[C:3](C)C.[CH2:1]=[CH2:2]
bonds: broken C1–H5, C2–C3; formed C4–H5
barrier: 57.6 kcal/mol
reaction energy: 21.5 kcal/mol

reactant: CCC(C)(C)N=C=[N:1][NH:2][CH3:3]
product: CCC(C)(C)N=C=[NH:1].[NH:2]=[CH2:3]
bonds: broken N1–N2, N2–H4, C3–H5; formed N1–H4, N2–H5
barrier: 77.5 kcal/mol
reaction energy: -8.9 kcal/mol